Computed activation energies (electronic energies, gas phase; relative to separate molecules; ±0.9 kcal/mol)

Reactions of N#CC(O)(CCO)C[N+](=O)[O-]

| product | barrier (kcal/mol) |
|---|---|
| C=[N+]([O-])O.N#CC(=O)CCO | 45 |
| N#CC1(O)CCO[N+]([O-])(O)C1 | 56 |
| N#CC(O)(CCO)CON=O | 69 |


Reactions of C=CC(=O)CCC#N.Oc1ccccc1

| product | barrier (kcal/mol) |
|---|---|
| N#CCCC(=O)[C@H]1C[C@@]2(O)C=C[C@@H]1C=C2 | 29 |
| N#CCCC(=O)[C@H]1C[C@@H]2C=C[C@H]1C(O)=C2 | 30 |


Reactions of CC(=O)/C=C/C(C)=O.c1c[nH]cn1

| product | barrier (kcal/mol) |
|---|---|
| CC(=O)[C@H]1[C@H](C(C)=O)[C@@H]2N=C[C@H]1N2 | 16 |
| CC(=O)/C=C/[C@](C)(O)[C@@H]1C=NC=N1 | 37 |
| C=C(/C=C/C(C)=O)OC1CN=CN1 | 44 |
| CC(=O)CC(C(C)=O)n1ccnc1 | 53 |
| CC(=O)C[C@H](C(C)=O)[C@@H]1N=C=CN1 | 85 |